Calculated reaction path (electronic energies, gas phase; ±0.5 kcal/mol)

CCC(=O)SS → CCC(=S)OS ([1,3] shift of a group)

12
reactant, positions in Å
C 1.2 -0.6 1.2
C 0.1 0.4 0.9
C -0.5 0.1 -0.4
O -0.8 -1.0 -0.8
S -0.9 1.6 -1.4
S -2.0 0.7 -3.0
H 0.8 -1.6 1.3
H 1.7 -0.3 2.2
H 2.0 -0.6 0.5
H 0.5 1.5 0.8
H -0.7 0.4 1.6
H -1.5 -0.5 -2.7

12
transition state, 46 kcal/mol above the reactant
C 1.1 -0.6 1.2
C 0.2 0.6 0.9
C -0.5 0.5 -0.4
O -0.7 -0.5 -1.0
S -1.1 1.9 -1.2
S -1.8 0.1 -2.8
H 0.5 -1.5 1.1
H 1.6 -0.5 2.1
H 1.9 -0.7 0.4
H 0.8 1.5 1.0
H -0.6 0.7 1.7
H -1.6 -1.2 -2.8

12
product, 26 kcal/mol relative to the reactant
C 1.4 -0.3 0.8
C 0.1 0.5 1.0
C -0.6 0.7 -0.4
O -1.2 -0.5 -0.8
S -0.6 2.0 -1.3
S -1.9 -0.4 -2.3
H 1.2 -1.3 0.4
H 1.9 -0.4 1.8
H 2.1 0.3 0.2
H 0.2 1.5 1.4
H -0.6 -0.1 1.6
H -2.2 -1.7 -2.2

Changing bonds at start, saddle and product (Å; atoms numbered as listed): S5–S6 2.06, 2.49, 2.94; O4–S6 3.01, 2.17, 1.70


CC1(O)CC=C(N)CO1 → CC(=O)C/C=C(/N)CO

20
reactant, positions in Å
C 0.7 1.5 -2.0
C 0.1 0.7 -0.8
O -1.2 1.2 -0.5
C -0.1 -0.7 -1.2
C -0.2 -1.6 0.1
C 0.0 -1.1 1.3
N -0.0 -1.8 2.5
C 0.5 0.3 1.5
O 1.0 0.9 0.3
H 1.7 1.2 -2.2
H 0.7 2.6 -1.7
H 0.1 1.4 -2.9
H -1.1 2.2 -0.3
H -0.9 -0.8 -1.8
H 0.8 -1.1 -1.7
H -0.6 -2.6 -0.1
H -0.6 -2.7 2.4
H -0.3 -1.3 3.3
H -0.3 0.9 1.9
H 1.4 0.3 2.1

20
transition state, 46 kcal/mol above the reactant
C 0.8 1.4 -2.1
C -0.2 0.7 -1.1
O -1.3 1.3 -0.9
C -0.1 -0.8 -1.1
C -0.5 -1.4 0.1
C -0.1 -1.0 1.3
N -0.3 -1.6 2.6
C 0.7 0.3 1.5
O 0.4 1.3 0.4
H 1.8 1.1 -2.0
H 0.7 2.5 -1.9
H 0.5 1.2 -3.1
H -0.8 1.5 0.2
H -0.7 -1.1 -1.9
H 1.0 -1.1 -1.4
H -1.0 -2.4 0.1
H -0.8 -2.5 2.5
H -0.6 -1.0 3.3
H 0.4 0.8 2.4
H 1.7 0.1 1.5

20
product, 7 kcal/mol relative to the reactant
C -0.3 1.1 -2.9
C -0.3 0.9 -1.5
O -0.8 1.6 -0.7
C 0.5 -0.3 -1.0
C -0.1 -1.1 0.1
C 0.1 -0.9 1.4
N -0.5 -1.8 2.4
C 0.9 0.1 2.1
O 1.2 1.3 1.3
H 0.7 1.0 -3.4
H -0.8 2.1 -3.1
H -1.0 0.3 -3.4
H 0.3 1.5 0.9
H 0.7 -1.0 -1.8
H 1.5 0.0 -0.7
H -0.8 -1.9 -0.2
H -1.1 -2.4 2.0
H -0.9 -1.3 3.2
H 0.5 0.4 3.1
H 1.9 -0.3 2.3

Bond lengths, start to saddle to product (Å; atoms in order): C2–O9 1.42, 1.75, 3.15; O3–H13 0.96, 1.28, 1.92; O9–H13 2.50, 1.19, 0.97